Reactions found by calculation (electronic energies, gas phase; reactants and products apart; closed-shell steps only)

reactant: C[B-]1([CH2:2][OH:3])N[OH+]1.N[CH:1]1COOS1
product: C[B-]1([CH2:2][C:1]2(N)COOS2)N[OH+]1.[OH2:3]
bonds: broken C1–H4, C2–O3; formed C1–C2, H4–O3
reaction energy: -0.73 ± 0.04 eV
barrier: 3.82 ± 0.09 eV

---

reactant: C/[CH:2]=[C:3]1\COP1.CC(OP)[OH:1]
product: C[C@@H](OP)[O:1][C@@:3]1([CH2:2]C)COP1
bonds: broken O1–H4; formed O1–C3, H4–C2
reaction energy: -0.57 ± 0.03 eV
barrier: 2.32 ± 0.03 eV

reactant: C/[CH:2]=[C:3]1\COP1.C[CH:1](O)OP
product: C[C@:1](O)(OP)[C@:3]1([CH2:2]C)COP1
bonds: broken C1–H4; formed C1–C3, H4–C2
reaction energy: -0.94 ± 0.03 eV
barrier: 3.99 ± 0.03 eV

---

reactant: NCC(N)[C:2](=[NH:1])[Br:3]
product: NCC(N)[C:2]#[N:1].[BrH:3]
bonds: broken N1–H4, C2–Br3; formed Br3–H4
reaction energy: 0.24 ± 0.02 eV
barrier: 1.41 ± 0.02 eV

reactant: N[CH:2](C(Br)=[NH:1])[CH2:3][NH2:4]
product: N/[CH:2]=C(/Br)[NH2:1].[CH2:3]=[NH:4]
bonds: broken C2–C3, N4–H5; formed N1–H5
reaction energy: 1.22 ± 0.02 eV
barrier: 1.97 ± 0.02 eV

reactant: N[CH:2](C(Br)=[NH:1])[CH2:3][NH2:4]
product: N/[CH:2]=C(\Br)[NH2:1].[CH2:3]=[NH:4]
bonds: broken C2–C3, N4–H5; formed N1–H5
reaction energy: 1.33 ± 0.02 eV
barrier: 2.01 ± 0.02 eV

reactant: NCC([C:2](Br)=[NH:1])[NH2:3]
product: NC[C@@H]1[C@:2](Br)([NH2:1])[NH:3]1
bonds: broken N3–H4; formed N1–H4, C2–N3
reaction energy: 0.82 ± 0.02 eV
barrier: 2.98 ± 0.02 eV

reactant: NC[CH:2](N)C(Br)=[NH:1]
product: NC/[C:2](N)=C(/Br)[NH2:1]
bonds: broken C2–H3; formed N1–H3
reaction energy: 0.05 ± 0.02 eV
barrier: 3.16 ± 0.02 eV

---

reactant: C[C@@H](SN)[C@H:1]([Cl:2])[CH2:3][NH2:4]
product: C[C@@H](SN)[C@H:1]([CH2:3][Cl:2])[NH2:4]
bonds: broken C1–Cl2, C3–N4; formed C1–N4, Cl2–C3
reaction energy: -0.03 ± 0.02 eV
barrier: 2.19 ± 0.02 eV

reactant: C[C@@H:1](SN)[C@@H:2](CN)[Cl:3]
product: C/[C:1](SN)=[CH:2]\CN.[ClH:3]
bonds: broken C1–H4, C2–Cl3; formed Cl3–H4
reaction energy: 0.76 ± 0.02 eV
barrier: 2.43 ± 0.02 eV

reactant: C[C@H:1]([C@H](Cl)CN)[S:2][NH2:3]
product: C[C:1](C(Cl)CN)=[S:2].[NH3:3]
bonds: broken C1–H4, S2–N3; formed N3–H4
reaction energy: 0.26 ± 0.02 eV
barrier: 2.49 ± 0.02 eV

reactant: C[C@@H](SN)[C@H:1]([Cl:2])[CH2:3]N
product: CC(SN)/[CH:1]=[CH:3]/N.[ClH:2]
bonds: broken C1–Cl2, C3–H4; formed Cl2–H4
reaction energy: 0.59 ± 0.02 eV
barrier: 2.55 ± 0.02 eV

reactant: C[C@@H](SN)[C@H:1](Cl)C[NH2:2]
product: CC(SN)[C-:1](Cl)C[NH3+:2]
bonds: broken C1–H3; formed N2–H3
reaction energy: 2.56 ± 0.02 eV
barrier: 2.80 ± 0.02 eV

---

reactant: FC1S[C:3]1=[C:4]=S.N[C@H:1]1N[C@@H:2]1SS
product: N[C@H:1]1N[C@H:2](SS)[C@@:3]2(S[C@H]2F)[C:4]1=S
bonds: broken C1–C2; formed C1–C4, C2–C3
reaction energy: -2.59 ± 0.04 eV
barrier: 1.24 ± 0.04 eV

reactant: FC1SC1=[C:2]=[S:3].SS[C@H]1N[C@@H]1[NH2:1]
product: F[C@@H]1S/C1=[CH:2]/[S:3][NH:1][C@H]1N[C@@H]1SS
bonds: broken N1–H4; formed N1–S3, H4–C2
reaction energy: -0.76 ± 0.04 eV
barrier: 1.84 ± 0.04 eV

---

reactant: O[C@@H]1C[C@@]12CO[C@@:1]2([OH:2])[F:3]
product: O[C@@H]1C[C@@]12CO[C:1]2=[O:2].[FH:3]
bonds: broken C1–F3, O2–H4; formed F3–H4
reaction energy: -0.14 ± 0.03 eV
barrier: 1.07 ± 0.03 eV

reactant: O[C@@H]1C[C@@]12C[O:1][C@:2]2(F)[OH:3]
product: O[C@@H]1C[C@]1(C[OH:1])[C:2](F)=[O:3]
bonds: broken O1–C2, O3–H4; formed O1–H4
reaction energy: -0.92 ± 0.03 eV
barrier: 1.81 ± 0.03 eV

reactant: O[C@@H]1C[C@@:1]12[CH2:2][O:3][C@@:4]2(O)F
product: OC1C[C:1]1=[CH2:2].O[C:4](F)=[O:3]
bonds: broken C1–C4, C2–O3
reaction energy: 0.24 ± 0.03 eV
barrier: 2.58 ± 0.03 eV

reactant: O[C@@H]1C[C@@:1]12[CH2:2][O:3][C@@:4]2(O)F
product: OC1C/[C:1]1=[C:4](\O)F.[CH2:2]=[O:3]
bonds: broken C1–C2, O3–C4
reaction energy: 1.57 ± 0.03 eV
barrier: 2.94 ± 0.03 eV

reactant: O[C@@H]1C[C@@:1]12CO[C@:2]2(F)[OH:3]
product: O[C@@H]1C[C@H:1]1CO[C:2](F)=[O:3]
bonds: broken C1–C2, O3–H4; formed C1–H4
reaction energy: -0.98 ± 0.03 eV
barrier: 3.30 ± 0.03 eV